Calculated barriers (electronic energies, gas phase; closed-shell steps only; from a machine-learned potential)

From C=NC[C@@]1(C)CN[C@H]1Cl
  C=NCC1(C)C=NC1.Cl   activation energy 22.6 ± 0.6 kcal/mol  (loss of hydrogen chloride)
  C=N/C=C(/C)CN=C.Cl   activation energy 58.9 ± 0.6 kcal/mol  (loss of hydrogen chloride)
  C=C1CNC1Cl.C=NC   activation energy 63.6 ± 0.6 kcal/mol

---

From C[C@@]1(Br)[C@H](S)C1(N)N
  C/C(=C/S)C(N)=[NH2+].[Br-]   activation energy 17.4 ± 0.6 kcal/mol  (loss of bromide)
  Br.CC(C=S)=C(N)N   activation energy 35.7 ± 0.6 kcal/mol  (loss of hydrogen bromide)
  CC(Br)(CS)C(=N)N   activation energy 54.5 ± 0.6 kcal/mol
  CC(Br)C(N)(N)C=S   activation energy 57.3 ± 0.6 kcal/mol
  Br.C=C1C(S)C1(N)N   activation energy 63.6 ± 0.6 kcal/mol  (loss of hydrogen bromide)

---

From CNC(=O)C#CCl
  C/N=C(/O)C#CCl   activation energy 45.6 ± 0.5 kcal/mol  ([1,3] hydrogen shift)
  C=N.O=C=C=CCl   activation energy 54.0 ± 0.5 kcal/mol
  [CH2-]/[NH+]=C(\O)C#CCl   activation energy 56.2 ± 0.5 kcal/mol  ([1,4] hydrogen shift)
  C#CCl.CN=C=O   activation energy 72.0 ± 0.5 kcal/mol

---

From C=CCN(CN)CS
  C=CC[NH+](CN)C[S-]   activation energy 29.8 ± 0.6 kcal/mol  ([1,3] hydrogen shift)
  CC1CN(CN)CS1   activation energy 48.9 ± 0.6 kcal/mol
  C=CC.NC/N=C/S   activation energy 53.2 ± 0.6 kcal/mol  (loss of propene)
  C=CCNCS.C=N   activation energy 59.7 ± 0.6 kcal/mol
  C=CC.N/C=N\CS   activation energy 61.4 ± 0.6 kcal/mol  (loss of propene)

---

From NCC1SS(=O)[NH+]1[O-]
  NCC1NO1.O=S=S   activation energy 32.2 ± 0.6 kcal/mol
  NC/C(=N\O)SSO   activation energy 53.9 ± 2.1 kcal/mol

---

From C=C(C)O/C(C)=C\Br
  CC1=CCC(C)(Br)O1   activation energy 60.6 ± 0.6 kcal/mol
  C=C=C.CC(=O)CBr   activation energy 61.0 ± 0.6 kcal/mol

---

From C=C=C(O)C(C)(N)COC
  C=C[C@@]1(O)N[C@]1(C)COC   activation energy 55.6 ± 0.7 kcal/mol
  CC#CO.COCC(C)=N   activation energy 60.2 ± 0.7 kcal/mol
  C=C(N)COC.CC#CO   activation energy 68.9 ± 0.7 kcal/mol
  COCC1(C)NCC=C1O   activation energy 72.9 ± 0.7 kcal/mol
  C.C=C=C(O)C(=N)COC   activation energy 106.0 ± 0.7 kcal/mol  (loss of methane)

---

From CNCC(C)[SiH3]
  C=CC.CN[SiH3]   activation energy 47.6 ± 0.4 kcal/mol  (loss of propene)
  CC1CN(C)[SiH2]1.[H][H]   activation energy 60.1 ± 0.4 kcal/mol  (loss of hydrogen)
  C.CN/C=C/[SiH3]   activation energy 90.9 ± 2.0 kcal/mol  (loss of methane)
  C.CC([SiH3])C=N   activation energy 92.0 ± 2.0 kcal/mol  (loss of methane)